Calculated start, saddle point and product (electronic energies, gas phase; from a machine-learned potential, ±0.7 kcal/mol)

C=C[C@@](C)(N)[C@H](CC)C(=O)F → CC/C=C(\F)OC/C=C(/C)N ([3,3] sigmatropic shift)

Start (Å)
C -1.5 -2.4 1.0
C -1.0 -1.5 0.1
C -0.9 0.0 0.4
C -1.8 0.7 -0.6
N -1.4 0.3 1.7
C 0.5 0.5 0.2
C 1.1 0.5 -1.3
C 2.5 1.1 -1.4
C 1.4 -0.2 1.1
O 1.6 -0.0 2.3
F 2.0 -1.3 0.5
H -2.0 -2.1 1.9
H -1.6 -3.4 0.7
H -0.6 -1.8 -0.8
H -2.9 0.5 -0.3
H -1.7 0.4 -1.6
H -1.7 1.8 -0.6
H -0.8 0.0 2.4
H -1.5 1.3 1.8
H 0.6 1.6 0.5
H 0.4 1.1 -1.9
H 1.0 -0.5 -1.7
H 3.2 0.5 -0.8
H 2.5 2.1 -1.0
H 2.8 1.1 -2.4

Saddle point (Å), 42.8 kcal/mol above the start
C -1.0 -2.1 1.6
C -1.4 -1.5 0.4
C -1.7 -0.1 0.4
C -2.2 0.5 -0.8
N -1.8 0.6 1.6
C 1.0 0.4 0.1
C 1.5 0.7 -1.3
C 2.8 1.4 -1.3
C 1.2 -0.8 0.7
O 0.9 -1.1 1.9
F 1.8 -1.8 -0.0
H -1.2 -1.7 2.6
H -0.6 -3.1 1.5
H -1.3 -2.0 -0.5
H -3.3 0.7 -0.7
H -2.0 -0.0 -1.7
H -1.8 1.5 -0.9
H -1.2 0.3 2.3
H -1.9 1.6 1.5
H 0.6 1.2 0.7
H 0.8 1.3 -1.8
H 1.5 -0.2 -1.9
H 3.6 0.7 -0.8
H 2.8 2.3 -0.7
H 3.2 1.6 -2.3

Product (Å), +23.4 kcal/mol from the start
C -0.7 -1.9 1.3
C -1.7 -1.4 0.2
C -2.3 -0.2 0.3
C -3.3 0.2 -0.7
N -2.1 0.6 1.4
C 1.4 0.5 0.0
C 2.3 0.8 -1.1
C 3.7 1.5 -0.7
C 1.1 -0.7 0.4
O 0.4 -1.0 1.5
F 1.4 -1.8 -0.3
H -1.2 -1.9 2.3
H -0.3 -2.9 1.1
H -1.8 -2.1 -0.6
H -4.2 0.4 -0.3
H -3.4 -0.5 -1.5
H -2.9 1.2 -1.2
H -1.2 0.5 1.9
H -2.4 1.6 1.2
H 1.1 1.3 0.6
H 1.8 1.5 -1.8
H 2.6 -0.1 -1.7
H 4.2 0.8 -0.0
H 3.5 2.4 -0.1
H 4.3 1.7 -1.5

Changing bonds at start, saddle and product (Å; atoms numbered as listed): C3–C6 1.57, 2.78, 3.82; C1–O10 4.17, 2.10, 1.46


C=C(C)C(N)(C#CN)CO → C=C(C)C1(N)C=C(N)OC1

Start (Å)
C 0.6 -1.7 -0.8
C -0.4 -0.9 -0.7
C -1.7 -1.2 -1.5
C -0.4 0.3 0.1
N -1.8 0.5 0.8
C 0.7 0.3 1.1
C 1.5 0.4 1.9
N 2.5 0.5 2.9
C -0.3 1.6 -0.8
O 1.0 1.6 -1.5
H 1.5 -1.5 -0.2
H 0.6 -2.6 -1.5
H -2.0 -0.3 -2.1
H -2.5 -1.4 -0.9
H -1.5 -2.0 -2.2
H -1.7 1.3 1.4
H -1.9 -0.3 1.4
H 2.8 -0.4 3.3
H 3.3 1.1 2.6
H -0.3 2.5 -0.2
H -1.1 1.6 -1.5
H 1.1 0.7 -1.9

Saddle point (Å), 74.6 kcal/mol above the start
C 0.2 -2.2 -0.8
C -0.7 -1.1 -0.7
C -2.0 -1.1 -1.5
C -0.4 0.0 0.2
N -1.6 0.3 1.0
C 0.8 -0.2 1.1
C 1.7 0.8 1.1
N 2.6 1.5 1.8
C -0.1 1.4 -0.6
O 1.2 1.8 -0.4
H 1.1 -2.2 -0.2
H -0.0 -3.0 -1.5
H -2.0 -0.1 -2.0
H -2.8 -1.1 -0.8
H -2.0 -1.9 -2.2
H -1.4 1.1 1.7
H -1.8 -0.5 1.6
H 3.1 1.0 2.5
H 3.3 1.9 1.2
H -0.8 2.1 -0.2
H -0.3 1.2 -1.6
H 1.8 0.4 -0.0

Product (Å), -34.1 kcal/mol from the start
C 0.1 -2.1 -1.1
C -0.7 -1.0 -0.8
C -2.0 -0.8 -1.6
C -0.3 0.0 0.2
N -1.5 0.1 1.2
C 1.0 -0.1 0.9
C 1.6 1.1 0.9
N 2.7 1.6 1.6
C -0.1 1.4 -0.5
O 0.9 2.1 0.3
H 1.1 -2.2 -0.6
H -0.1 -2.8 -1.8
H -2.0 0.1 -2.1
H -2.8 -0.9 -0.9
H -2.1 -1.6 -2.3
H -1.3 0.8 1.9
H -1.6 -0.8 1.6
H 3.3 0.8 1.9
H 3.2 2.3 1.1
H -1.0 2.0 -0.4
H 0.2 1.3 -1.5
H 1.3 -1.0 1.4

Changing bonds at start, saddle and product (Å; atoms numbered as listed): O10–H22 0.96, 1.51, 3.30; C6–H22 3.03, 1.63, 1.08; C7–O10 3.68, 1.88, 1.36


CC(C)=C(Cl)PO → CC(C)/C(Cl)=P/O ([1,3] hydrogen shift)

Start (Å)
C 0.4 1.4 -0.7
C 0.3 0.3 0.4
C 0.5 0.8 1.8
C -0.1 -0.9 0.0
Cl -0.2 -2.1 1.3
P -0.3 -1.8 -1.6
O -1.9 -2.2 -1.4
H 1.5 1.7 -0.8
H -0.1 2.3 -0.4
H 0.0 1.1 -1.7
H -0.3 1.3 2.2
H 0.8 -0.0 2.4
H 1.4 1.5 1.7
H -0.5 -0.6 -2.3
H -1.9 -3.2 -1.4

Saddle point (Å), 47.6 kcal/mol above the start
C -0.4 1.5 -0.5
C 0.2 0.2 0.2
C 1.2 0.6 1.3
C -0.5 -1.0 0.3
Cl -1.1 -1.6 1.8
P -0.2 -1.8 -1.2
O -1.6 -2.4 -1.7
H 0.4 2.1 -0.9
H -0.9 2.0 0.3
H -1.1 1.2 -1.3
H 0.7 1.2 2.1
H 1.6 -0.3 1.8
H 2.0 1.2 0.9
H 0.5 -0.3 -1.2
H -1.4 -3.1 -2.3

Product (Å), -5.0 kcal/mol from the start
C -0.4 1.7 -0.3
C 0.4 0.4 -0.2
C 1.3 0.4 1.1
C -0.5 -0.8 -0.2
Cl -1.7 -0.9 1.1
P -0.3 -2.0 -1.4
O -1.5 -3.1 -1.0
H 0.3 2.5 -0.4
H -1.1 1.8 0.5
H -1.0 1.7 -1.3
H 0.6 0.6 2.0
H 1.8 -0.5 1.2
H 1.9 1.3 1.0
H 1.1 0.3 -1.0
H -1.5 -3.8 -1.6

Bond lengths, start to saddle to product (Å; atoms in order): P6–H14 1.41, 1.60, 2.65; C2–H14 2.94, 1.58, 1.10